Reactions found by calculation (gas phase, electronic energies; products apart)

reactant: CN/[C:2](=C/CN[CH3:1])[Br:3]
product: CN/[CH:2]=C/CN[CH2:1][Br:3]
bonds: broken C1-H4, C2-Br3; formed C1-Br3, C2-H4
barrier: 49 ± 1 kcal/mol
reaction energy: -7 ± 1 kcal/mol

reactant: CNC/[CH:1]=C(\Br)[NH:2]C
product: CNC[CH2:1]/C(Br)=[N:2]/C
bonds: broken N2-H3; formed C1-H3
barrier: 59 ± 1 kcal/mol
reaction energy: -10 ± 1 kcal/mol

reactant: CN/[C:4](Br)=C/[CH2:3][NH:2][CH3:1]
product: CN[CH:4](Br)C=[CH2:3].[CH2:1]=[NH:2]
bonds: broken C1-H5, N2-C3; formed C4-H5
barrier: 60 ± 1 kcal/mol
reaction energy: 14 ± 1 kcal/mol

reactant: CN/[C:3](Br)=[CH:2]/C[NH:1]C
product: CN[C@H:3](Br)[C@H:2]1C[N:1]1C
bonds: broken N1-H4; formed N1-C2, C3-H4
barrier: 81 ± 2 kcal/mol
reaction energy: 8 ± 1 kcal/mol